Isomers by computed energy, eV (gas phase, electronic energies; best shapes found; ±0.03 eV)

isomer,energy
C=C=C(C)/C=C/CC(=O)F,0.00
C=CC(C)=C=CCC(=O)F,0.04
C=C=C(C)/C(=C/C)C(=O)F,0.08
C=C/C(C)=C1\C=CC1(O)F,0.68
CC1=C(C)C2=CCC2(F)O1,0.76
C=C=C(C)/C(C=C)=C(\O)F,0.96
C=C=C(C)C1=CCC1(O)F,1.05
C=C=C(C)[C@@]12CC[C@]1(F)O2,1.96

isomer,energy
NC1CC(=O)CC/C1=N/O,0.00
N/C=C/C(=O)CC/C=N\O,0.53
N=CCC(=O)CC/C=N/O,0.63
N[C@@H]1CC(=O)CC[C@@H]1N=O,0.70
N=CCC(=O)CC/C=[NH+]/[O-],1.21
C=C(O)CC/C(=C\N)N=O,1.32
C=C(N)C(CCC=O)N=O,1.70
C=C(O)CCC(C=N)N=O,1.99

isomer,energy
C=C(/C=C/C)CF,0.00
CC#CC(C)CF,0.49
CC=C=C(C)CF,0.56

isomer,energy
O=C1C=CC([O-])(F)C(Cl)=C1,0.00
O=C1C=CC([O-])(F)C=C1Cl,0.05
O=C1C(Cl)=CC([O-])=CC1F,0.22

isomer,energy
C=C1CS[C@@H](C)[C@@H](C)S1,0.00
C=C(C)SC(C)C(C)=S,0.56
C=CC(C)SCC(C)=S,0.78

isomer,energy
O=C(CO)COC1CCOC1,0.00
OC[C@@]1(O)CO[C@]12CCOC2,0.34
C=C[C@@]1(CO)OC[C@]1(O)CO,0.63